Loss of water: 6 computed examples (electronic energies, gas phase; products apart; closed-shell steps only)

barrier, reaction energy in kcal/mol
- CCC=C=C(O)O → CCC=C=C=O.O: 47.2 ± 0.3, 6.0 ± 0.3
- CC(N)(O)CCF → C=C(N)CCF.O: 59.2 ± 0.5, 16.8 ± 0.5
- NCC1=C(Cl)CC(O)C1 → NCC1=C(Cl)CC=C1.O: 68.9 ± 0.6, 10.1 ± 0.6
- OCCCO/C=C/Cl → C=CCO/C=C/Cl.O: 71.3 ± 0.6, 13.0 ± 0.6
- O=C(O)CO/C=C/c1cccs1 → O.O=C=CO/C=C/c1cccs1: 80.1 ± 0.8, 44.8 ± 0.8
- C=COCC(=O)O → C=COC=C=O.O: 81.2 ± 0.3, 45.4 ± 0.3